Calculated barriers (gas phase, electronic energies; relative to separate molecules)

**C=NC(O)=C=S.COC(Cl)N=O**

| product | barrier (eV) |
|---|---|
| C=NC(=O)C(=S)ONC(Cl)OC | 0.57 ± 0.04 |
| COC(Cl)N1OCN=C(O)C1=S | 0.69 ± 0.04 |
| C=N/C(O)=C/[S-].C=[O+]C(Cl)N=O | 1.73 ± 0.10 |

**C=CSN=O.CCC(=N)NC**

| product | barrier (eV) |
|---|---|
| CC/C(=N/C)NC(C)SN=O | 1.98 ± 0.03 |
| CC/C(=N/C)NCCSN=O | 2.03 ± 0.03 |
| CNC(=N)CCCCSN=O | 3.74 ± 0.03 |

**C=C1C[C@H]2[C@@H](C)[C@@]12C=O**

| product | barrier (eV) |
|---|---|
| C=C=C(C=O)C(C)C=C | 1.62 ± 0.02 |
| C=CC1CC(C)=C1C=O | 2.04 ± 0.02 |
| C=CC1CC(=C)/C1=C/O | 2.11 ± 0.02 |